Substituent effects on [R]C=CCCl with water (addition), calculated (electronic energies, gas phase; relative to separate molecules; closed-shell steps only; lowest routes found; from a machine-learned potential)

R = trifluoromethoxy: FC(F)(F)O/C=C/CCl.O → OC(CCl)COC(F)(F)F

| R | barrier (eV) | reaction energy (eV) |
|---|---|---|
| formyl | 2.20 ± 0.02 | -0.59 ± 0.02 |
| dimethylphosphino | 2.31 ± 0.02 | -0.63 ± 0.02 |
| H | 2.41 ± 0.02 | -0.76 ± 0.02 |
| 4-cyanophenyl | 2.44 ± 0.04 | -0.57 ± 0.04 |
| propynyl | 2.46 ± 0.02 | -0.59 ± 0.02 |
| hydroxymethyl | 2.47 ± 0.02 | -0.71 ± 0.02 |
| propargyl | 2.47 ± 0.02 | -0.68 ± 0.02 |
| phenyl | 2.52 ± 0.03 | -0.57 ± 0.03 |
| 4-fluorophenyl | 2.55 ± 0.04 | -0.56 ± 0.04 |
| trifluoromethoxy | 2.56 ± 0.03 | -0.67 ± 0.03 |
| 2-furyl | 2.56 ± 0.03 | -0.51 ± 0.03 |
| methyl | 2.57 ± 0.02 | -0.61 ± 0.02 |